[1,3] hydrogen shift, calculated (gas phase, no zero-point energy; closed-shell steps only; from a machine-learned potential)

(barrier, reaction energy; kcal/mol)
N=CCC(N)=O>>N=CCC(=N)O  46.7 ± 0.4  13.2 ± 0.4
CCO/N=C(/CBr)C(N)=O>>CCO/N=C(/CBr)C(=N)O  47.0 ± 0.7  12.9 ± 0.7
CC(=N)C(N)=O>>CC(=N)C(=N)O  49.5 ± 0.4  10.4 ± 0.4
CS(=O)C(=N)CCN>>[CH2-][S+](O)C(=N)CCN  51.5 ± 0.6  31.0 ± 0.6
C=C1N=C(N)CO1>>C=C1NC(=N)CO1  56.0 ± 0.5  4.3 ± 0.5
CNCC(=S)CF>>CN/C=C(/S)CF  56.4 ± 0.5  -3.3 ± 0.5
NCC#CCN=O>>NCC#C/C=N/O  57.6 ± 0.5  -17.6 ± 0.5
CS(=O)(=O)CC(=N)Oc1ccccc1>>CS(=O)(O)=CC(=N)Oc1ccccc1  59.4 ± 1.0  38.2 ± 1.0
C=C(S)CC(C)=S>>C=C(S)CC(=C)S  60.3 ± 0.5  1.2 ± 0.5
N=CCC(N)=O>>N/C=C/C(N)=O  61.1 ± 0.4  -1.9 ± 0.4
CC1=C(C)C(N=O)CN1>>CC1=C(C)/C(=N\O)CN1  61.8 ± 0.6  -20.0 ± 0.6
N=CCC=O>>N=C/C=C/O  63.0 ± 0.3  2.3 ± 0.3
CC(=O)OCC(=N)CCl>>CC(=O)O/C=C(/N)CCl  66.3 ± 0.6  2.9 ± 0.6
CC(=O)CC(=N)CC(F)F>>C/C(O)=C/C(=N)CC(F)F  67.0 ± 0.7  -2.2 ± 0.7
CP(C)CC(=N)C(F)F>>CP(C)/C=C(\N)C(F)F  68.1 ± 0.6  -0.9 ± 0.6
N=C(CC1CCC1)C1CO1>>N/C(CC1CCC1)=C1\CO1  68.6 ± 0.7  15.2 ± 0.7
CC(=N)C(=O)O>>C=C(N)C(=O)O  70.1 ± 0.4  0.6 ± 0.4
CC(=N)C(F)(F)F>>C=C(N)C(F)(F)F  71.2 ± 0.5  2.9 ± 0.5
C#CCCC(=N)C(C)=O>>C#CCCC(=N)C(=C)O  71.4 ± 0.6  12.8 ± 0.6
CC(=N)Cl>>C=C(N)Cl  72.0 ± 0.3  9.5 ± 0.3
C=C(C)SC(CC)/C(F)=N/N>>C=C(C)S/C(CC)=C(\F)NN  72.5 ± 0.8  14.3 ± 0.8
N=C(N)CC(F)F>>[NH-]/C([NH3+])=C/C(F)F  76.6 ± 0.5  41.8 ± 0.5
C[Si](C)(C)CC=N>>C[Si](C)(C)/C=C\N  84.0 ± 0.5  2.0 ± 0.5
CC#CCC(=N)CCl>>CC#CC/C(N)=C\Cl  88.3 ± 0.6  3.7 ± 0.6
CCC(=N)C1CCC1>>C/C=C(/N)C1CCC1  88.5 ± 0.6  5.4 ± 0.6